N#CCCl with 17 partners: lowest calculated barriers found (gas phase, no zero-point energy; relative to separate molecules; ±0.6 kcal/mol)

formic acid: N=C(CCl)OC=O, barrier 22 kcal/mol, ΔE -4 kcal/mol
hydroxyborane: OB/N=C/CCl, barrier 21 kcal/mol, ΔE -34 kcal/mol
2-methoxybutadiene: COC1=CCN=C(CCl)C1, barrier 26 kcal/mol, ΔE -29 kcal/mol
dimethylborane: CB(C)/N=C\CCl, barrier 9 kcal/mol, ΔE -40 kcal/mol
methyl vinyl ether: COC(C)N=C=CCl, barrier 39 kcal/mol, ΔE +3 kcal/mol
ozone: ClCC1=NOOO1, barrier 18 kcal/mol, ΔE -20 kcal/mol
isoprene: CC1=CCN=C(CCl)C1, barrier 27 kcal/mol, ΔE -29 kcal/mol
hydrogen cyanide: N=CN=C=CCl, barrier 45 kcal/mol, ΔE +20 kcal/mol
methanol: COC(=N)CCl, barrier 50 kcal/mol, ΔE -18 kcal/mol
1-methoxybutadiene: COC1C=CCN=C1CCl, barrier 29 kcal/mol, ΔE -23 kcal/mol
boron trifluoride: FB(F)/N=C(\F)CCl, barrier 34 kcal/mol, ΔE +11 kcal/mol
acetic acid: CC(=O)OC(=N)CCl, barrier 21 kcal/mol, ΔE -5 kcal/mol
diazomethane: ClCC1=NN=NC1, barrier 18 kcal/mol, ΔE -16 kcal/mol
hydrogen chloride: N=C(Cl)CCl, barrier 38 kcal/mol, ΔE -7 kcal/mol
N,N-dimethylvinylamine: CC(N=C=CCl)N(C)C, barrier 26 kcal/mol, ΔE +5 kcal/mol
nitrone: CN1CN=C(CCl)O1, barrier 11 kcal/mol, ΔE -27 kcal/mol
hydrogen sulfide: N=C(S)CCl, barrier 49 kcal/mol, ΔE -10 kcal/mol